Easiest computed reactions found for O=C(F)CC1CCC1, by partner (gas phase, electronic energies; reactants and products apart; closed-shell steps only; machine-learned potential, ±3 kJ/mol)

barrier and reaction energy in kJ/mol
dimethylamine → CN(C)C(=O)CC1CCC1.F   70   -43
hydrogen chloride → F.O=C(Cl)CC1CCC1   110   13
2-methoxybutadiene → COC1=CCOC(F)(CC2CCC2)C1   132   -64
nitrone → CN(O)CF.O=C=CC1CCC1   161   88
methanethiol → CSC(O)(F)CC1CCC1   183   -10
hydrogen cyanide → N=CO/C(F)=C\C1CCC1   188   74
cyclopentadiene → FC(CC1CCC1)OC1C=CC=C1   241   44